Computed reactant, transition state and product (electronic energies, gas phase; ±0.7 kcal/mol)

CC1=C(CO)C(C)C=C1 → CC1=CCC(C)=C1CO ([1,5] hydrogen shift)

Start (Å)
C 0.7 2.5 0.1
C 0.7 1.1 -0.2
C -0.3 0.2 -0.1
C -1.7 0.4 0.4
O -2.6 -0.0 -0.6
C 0.1 -1.2 -0.5
C -0.1 -2.2 0.6
C 1.6 -1.0 -0.8
C 1.9 0.3 -0.7
H 1.4 2.8 0.9
H 1.0 3.1 -0.8
H -0.3 2.9 0.4
H -1.9 -0.1 1.3
H -1.9 1.5 0.6
H -3.5 0.0 -0.3
H -0.4 -1.5 -1.4
H 0.3 -3.2 0.3
H 0.5 -1.9 1.5
H -1.1 -2.3 0.9
H 2.2 -1.7 -1.2
H 2.8 0.8 -0.8

Saddle point (Å), 28.9 kcal/mol above the start
C 0.4 2.5 -0.5
C 0.6 1.0 -0.4
C -0.2 0.1 0.2
C -1.5 0.4 0.9
O -2.5 0.7 -0.2
C 0.3 -1.2 0.0
C -0.1 -2.5 0.7
C 1.6 -1.0 -0.7
C 1.7 0.4 -1.0
H 0.6 3.0 0.5
H 1.0 3.0 -1.2
H -0.7 2.7 -0.8
H -1.8 -0.4 1.5
H -1.4 1.3 1.5
H -3.3 1.0 0.3
H 0.4 -1.4 -1.2
H 0.3 -3.3 0.2
H 0.3 -2.5 1.7
H -1.2 -2.5 0.8
H 2.3 -1.8 -0.9
H 2.5 0.8 -1.6

Product (Å), -2.0 kcal/mol from the start
C 0.3 2.5 -0.6
C 0.6 1.0 -0.6
C -0.3 0.1 0.2
C -1.5 0.5 1.0
O -2.5 0.9 0.1
C 0.3 -1.2 0.1
C -0.2 -2.5 0.7
C 1.5 -1.1 -0.8
C 1.6 0.4 -1.1
H 0.2 2.9 0.4
H 1.0 3.0 -1.2
H -0.7 2.7 -1.1
H -1.8 -0.4 1.6
H -1.2 1.3 1.7
H -3.2 1.2 0.6
H 1.4 -1.7 -1.7
H -0.3 -3.2 -0.1
H 0.5 -2.9 1.4
H -1.1 -2.4 1.2
H 2.4 -1.4 -0.3
H 2.3 0.8 -1.8

Changing bonds at start, saddle and product (Å; atoms numbered as listed): C6–H16 1.10, 1.30, 2.15; C8–H16 2.14, 1.32, 1.09


CCC1=C(C)C(NO)NN1 → CC[C-]([NH+]=N)/C(C)=C\NO (ring opening)

Start (Å)
C -2.3 -1.9 -0.3
C -1.9 -0.5 0.1
C -0.4 -0.2 -0.1
C 0.5 0.3 0.8
C 0.3 0.8 2.2
C 1.8 0.5 0.0
N 2.0 1.9 -0.2
O 1.0 2.5 -1.0
N 1.6 -0.3 -1.2
N 0.1 -0.4 -1.4
H -2.2 -2.1 -1.4
H -3.4 -2.0 -0.1
H -1.8 -2.6 0.3
H -2.1 -0.3 1.1
H -2.4 0.3 -0.5
H 0.4 1.9 2.2
H -0.7 0.5 2.5
H 1.0 0.4 2.8
H 2.6 0.1 0.5
H 2.8 1.9 -0.8
H 0.8 1.8 -1.7
H 1.9 -1.2 -1.0
H -0.1 -1.3 -1.8

Saddle point (Å), 39.5 kcal/mol above the start
C -2.4 -1.6 -0.3
C -1.9 -0.3 0.1
C -0.4 -0.1 -0.1
C 0.5 0.4 0.8
C 0.2 0.5 2.3
C 1.8 0.8 0.4
N 2.2 1.9 -0.3
O 1.3 2.3 -1.4
N 1.4 -0.3 -1.5
N 0.1 -0.6 -1.3
H -2.4 -1.8 -1.4
H -3.5 -1.7 -0.0
H -1.9 -2.4 0.2
H -2.1 -0.1 1.1
H -2.4 0.5 -0.4
H -0.2 1.5 2.6
H -0.6 -0.3 2.6
H 1.1 0.3 2.8
H 2.6 0.5 1.1
H 3.1 1.8 -0.7
H 1.3 1.4 -1.9
H 1.8 -1.2 -1.9
H -0.4 -1.3 -1.8

Product (Å), 23.6 kcal/mol from the start
C -2.7 -0.7 -0.6
C -1.7 0.1 0.2
C -0.3 -0.2 0.0
C 0.7 0.4 0.9
C 0.6 -0.0 2.3
C 1.7 1.2 0.6
N 2.0 1.8 -0.6
O 1.4 1.4 -1.8
N 1.3 -1.3 -1.4
N 0.1 -1.0 -1.0
H -2.6 -0.4 -1.7
H -3.7 -0.4 -0.4
H -2.6 -1.8 -0.5
H -2.0 -0.2 1.3
H -1.9 1.1 0.1
H -0.3 0.3 2.8
H 0.6 -1.1 2.4
H 1.4 0.4 2.9
H 2.4 1.5 1.3
H 3.0 1.9 -0.8
H 1.5 0.4 -1.8
H 1.2 -2.0 -2.1
H -0.7 -1.5 -1.5

Changing bonds at start, saddle and product (Å; atoms numbered as listed): C6–N9 1.48, 2.24, 3.19


COC(N)(NO)C(S)=C=S → CO/C(N)=N/O.SC#CS

Start (Å)
C -1.2 -0.2 2.1
O -1.2 -0.3 0.7
C -0.0 0.0 0.1
N 0.6 1.2 0.6
N 0.9 -1.1 0.3
O 2.1 -0.9 -0.3
C -0.4 0.1 -1.4
S -1.5 1.5 -2.0
C -0.1 -0.8 -2.3
S 0.3 -1.8 -3.4
H -2.1 -0.6 2.5
H -1.1 0.9 2.4
H -0.4 -0.7 2.5
H 1.5 1.3 0.1
H 0.0 2.0 0.3
H 0.5 -1.9 -0.1
H 2.7 -0.9 0.4
H -0.5 2.2 -2.5

Saddle point (Å), 27.5 kcal/mol above the start
C -1.2 -0.7 2.0
O -1.1 -0.4 0.6
C 0.1 0.1 0.3
N 0.4 1.4 0.6
N 1.1 -0.9 0.2
O 2.3 -0.3 -0.2
C -0.6 0.5 -1.9
S -1.3 2.0 -2.0
C -0.4 -0.7 -2.2
S 0.0 -2.3 -2.3
H -2.3 -1.0 2.1
H -1.0 0.1 2.6
H -0.6 -1.6 2.2
H 1.3 1.6 0.2
H -0.3 2.0 0.4
H 0.8 -1.6 -0.4
H 2.9 -0.7 0.4
H -0.3 2.7 -2.5

Product (Å), 6.9 kcal/mol from the start
C -1.3 -1.0 1.7
O -0.9 0.3 1.2
C 0.3 0.5 0.9
N 0.6 1.8 0.5
N 1.2 -0.5 1.0
O 2.4 -0.0 0.5
C -0.8 0.4 -2.3
S -1.6 1.8 -2.5
C -0.4 -0.7 -2.0
S 0.3 -2.3 -1.7
H -2.4 -0.9 2.0
H -0.7 -1.3 2.5
H -1.2 -1.7 0.9
H 1.5 1.9 0.0
H -0.2 2.3 0.1
H 0.8 -1.9 -0.6
H 3.0 -0.7 0.8
H -0.7 2.4 -3.3

Bond lengths, start to saddle to product (Å; atoms in order): C3–C7 1.53, 2.33, 3.40; N5–H16 1.02, 1.05, 2.15; S10–H16 3.26, 2.15, 1.35